Loss of hydrogen, calculated reaction energy (gas phase, no zero-point energy; products apart; closed-shell steps only; machine-learned potential, ±0.5 kcal/mol)

(reaction energy; kcal/mol)
[SiH3]n1cccc1 → C1=CN2[SiH2]C2=C1.[H][H]: +59
CC(C)CC[SiH3] → CC1CC[SiH2]C1.[H][H]: +13
CC/N=C(\N)C(C)(N)F → C/C=N/C(=N)C(C)(N)F.[H][H]: +35
CC/C(S)=C/CF → CCC(=S)/C=C/F.[H][H]: +30
CSCC(O)O → CSCC(=O)O.[H][H]: +12
OC(O)CCCl → O=C(O)CCCl.[H][H]: +9